Calculated reactions, lowest barriers found (electronic energies, gas phase; relative to separate molecules; from a machine-learned potential, ±1 kcal/mol)

reaction, barrier, reaction energy (kcal/mol)
C1=CCOCN=1.Nc1con(N)c1=S >> Nc1co[n+](N)c1SC1=CCOC[N-]1  -2.5  -14.7